Computed reactions, easiest found (electronic energies, gas phase; relative to the pair in contact; products in contact; ±0.7 kcal/mol)

reaction, barrier, reaction energy (kcal/mol)
CSc1ccccc1.C[O-] >> CO.[CH2-]Sc1ccccc1  7  5
CSc1ccccc1.C[O-] >> CO.CSc1[c-]cccc1  9  8